Isomers, calculated energies in kcal/mol (gas phase, no zero-point energy; best shapes found; machine-learned potential, ±0.6 kcal/mol)

isomer,energy
C[C@@]1(OCO)N=C[C@@H](O)O1,0.0
C[C@@]12OCON1C[C@@H](O)O2,28.6
CC1(O)OCON1CC=O,37.4
C[C@@]12OC[OH+]N1[CH-][C@@H](O)O2,133.2

isomer,energy
C[C@@H]1CSC[C@H](S)C1,0.0
C=C(S)CC(C)CS,20.2
C=C(C)CC(S)CS,20.6
CC(C)CSCC=S,20.9
C[C@H](S)C[C@H](C)C=S,21.0
CSCC(C)CC=S,22.9
[CH2-][SH+]CC(C)CC=S,80.2

isomer,energy
C/N=C/CCC(C)=O,0.0
CCC(=O)C/C=N/C,2.7
C/N=C/C=C/C(C)O,13.8
C=CC(O)C/C=N/C,16.4
C/N=C/C[C@@H]1O[C@H]1C,26.9
CN/C=C/[C@@H]1O[C@H]1C,29.1

isomer,energy
C=CC1=NCC1=O,0.0
C=C=C1NCC1=O,19.5
C1=CC2=C(CN2)O1,26.0
C#CC1=C(O)CN1,34.9